Loss of hydrogen, calculated (gas phase, no zero-point energy; products apart; closed-shell steps only; ±0.6 kcal/mol)

barrier, reaction energy in kcal/mol
C[C@@H]1N[C@@H](CN)CO1>>C[C@@H]1N[C@@H](C=N)CO1.[H][H]  106.1  32.0
C=NN(CO)CNC>>C=NN(C=O)CNC.[H][H]  84.5  15.4
C/C([SiH3])=C/C(O)ON>>CC1=CC(ON)O[SiH2]1.[H][H]  39.7  -12.6
NN/C([SiH3])=C\Br>>NN1[SiH2]/C1=C/Br.[H][H]  84.5  45.6
CN(C)CN[SiH3]>>CN(C)/C=N\[SiH3].[H][H]  81.5  23.7
C=C(C)[C@@]1(C)OC[C@@H](S)O1>>C=C(C)[C@]1(C)O[C@@H]2S[C@@H]2O1.[H][H]  76.0  34.4